Addition, calculated barrier and reaction energy (gas phase, no zero-point energy; relative to separate molecules; closed-shell steps only)

barrier, reaction energy in kcal/mol
- CNC=C=CBr.O=Cn1o[nH][nH]o1 → CNC#C[C@@H](Br)[C@H](O)n1o[nH][nH]o1: 34.4 ± 0.9, -12.2 ± 0.9
- C=C(C)SS.CNSCS → CN(SCS)C(C)(C)SS: 51.0 ± 0.7, -18.5 ± 0.7
- C/C(CO)=N\P.COC(=N)CN → CO/C(=C/N)NC(C)(CO)NP: 41.0 ± 0.8, -0.8 ± 0.8
- C1=NPCC1.C=C(N)C1NO1 → C[C@@](N)([C@@H]1NO1)N1C=CCP1: 33.7 ± 0.8, -18.1 ± 0.8
- C/C=C(\C)O.CSCN=S → C/C=C(\C)OSNCSC: 31.3 ± 0.8, -26.2 ± 0.7
- C/C(Cl)=N\O.C1=C(N2CN2)C1 → C[C@@](Cl)(N=O)[C@@H]1C[C@H]1N1CN1: 25.5 ± 0.8, -37.5 ± 0.8
- O=CC1(F)NS1.OC1CCN1O → O[C@@H](O[C@H]1CCN1O)[C@@]1(F)NS1: 44.5 ± 0.8, -13.5 ± 0.8
- C#CCC=C=O.C=C(S)C(C)O → C#CC[C@@H](C=O)CC(=S)[C@@H](C)O: 42.0 ± 0.9, -30.1 ± 0.8
- C=C1CON1.N/C(=C\F)CS → NC(CF)(CS)CC1=NOC1: 29.0 ± 0.8, -35.2 ± 0.8
- C#CCC=C=O.C=C(S)C(C)O → C/C(O)=C(\S)C/C=C/CC=C=O: 34.9 ± 0.9, -41.4 ± 0.8
- CC1=C(Cl)C1=S.CNC(=O)CF → CN/C(=C\F)OC1(S)C(C)=C1Cl: 41.8 ± 0.8, +26.9 ± 0.8
- C=C(C#N)CCl.C=C(CC)N1C2N=S21 → C/C=C(\CCC(C#N)CCl)N1C2N=S21: 24.3 ± 1.0, -25.2 ± 1.0
- CC(Br)C#CN.COC(=S)ON → COC(=S)ON[C@@H]([C]N)[C@H](C)Br: 44.2 ± 2.2, -7.5 ± 0.8
- CC(O)SCO.ClCOC1=CC1 → C[C@@H](O[C@@H]1C[C@H]1OCCl)SCO: 50.3 ± 0.8, -39.0 ± 0.8
- C=C1C=CC1S.O=C1[C@H]2N[C@@H]12 → O=C1[C@@H]2[C@H]1N2C[C@@H]1C=C[C@H]1S: 51.9 ± 0.8, -19.0 ± 0.8